Isomers, calculated energies in kcal/mol (gas phase, electronic energies; best shapes found; ±0.6 kcal/mol)

| isomer | energy |
|---|---|
| CCC1=CCN=C1C | 0.0 |
| CCC1=CC=NC1C | 3.1 |
| CCC1C=CN=C1C | 4.6 |
| CC[C@]12C[C@H]1N=C2C | 46.7 |
| CCC1=C(C)N2CC12 | 54.7 |
| CCC1=CN2CC12C | 55.9 |

| isomer | energy |
|---|---|
| CC(C)/C(=C\C(=O)Br)C(=O)O | 0.0 |
| CC(C)C1=C(Br)C(=O)C1(O)O | 31.2 |
| CC(C)C(C(Br)=C=O)=C(O)O | 33.2 |

| isomer | energy |
|---|---|
| CO/C=C1/C[C@]2(N=N1)N[C@H]2C | 0.0 |
| C#CC/C(=N/NOC)NC=C | 46.3 |
| C#CC[C@]1(/N=N\OC)N[C@H]1C | 49.3 |
| C=C=CN(/N=C1/NC1C)OC | 75.8 |

| isomer | energy |
|---|---|
| C=CCC[SiH](O)OC#N | 0.0 |
| N=C1O[Si@@H]2C[C@H](O)[C@H]1C2 | 13.4 |
| N#CO[Si@H]1CC[C@@H](O)C1 | 17.4 |
| C[SiH](CCC=O)OC#N | 21.9 |
| CC[SiH](CC=O)OC#N | 23.4 |
| O[C@@H]1C[C@@H]2N[C]O[Si@@H]2C1 | 46.7 |

| isomer | energy |
|---|---|
| CCC(C)/N=C/NS | 0.0 |
| CCC(C)(N)/C=N/S | 0.4 |
| CC[C@]1(C)N[C@@H]1NS | 14.9 |

| isomer | energy |
|---|---|
| COC1CP[SiH2]N1 | 0.0 |
| NC1CP[SiH2]CO1 | 15.3 |
| CP[SiH2]COC=N | 22.4 |
| N=CCP[SiH2]CO | 24.4 |
| N/C=C/P[SiH2]CO | 27.5 |
| COC(N)CP=[SiH2] | 42.4 |
| [NH2+]=CCP[SiH-]CO | 63.8 |

| isomer | energy |
|---|---|
| C=C=C1CC=NN1C | 0.0 |
| C=C=C(CC=N)N=C | 1.2 |
| [C-]#[N+]N(C)C(C)=C=C | 31.7 |

| isomer | energy |
|---|---|
| CCSCN=C=O | 0.0 |
| CC1SCOC1=N | 4.7 |
| CCSCOC#N | 25.8 |
| CCSOCC#N | 29.6 |

| isomer | energy |
|---|---|
| CC1(F)C=C(CCl)COC1 | 0.0 |
| COC(C)(F)CC#CCCl | 27.5 |
| CO/C(CCl)=C1\CC1(C)F | 37.2 |
| C=C=C(Cl)C(C)(F)COC | 37.8 |
| COCC(C)(F)C#CCCl | 39.9 |

| isomer | energy |
|---|---|
| CC[C@]1(Cl)[C@@H](C)CC=N[C@H]1O | 0.0 |
| CC[C@H]1[C@@H](C)CC=N[C@@]1(O)Cl | 0.2 |
| CC[C@H](Cl)[C@@H](C)C/C=N\C=O | 9.3 |
| CC[C@@](Cl)(C=O)[C@@H](C)CC=N | 13.4 |
| CC[C@]1(Cl)[C@@H](C)C[C]N[C@H]1O | 34.2 |